Lowest calculated barriers found (gas phase, no zero-point energy; relative to separate molecules; products apart, ions in contact; closed-shell steps only; from a machine-learned potential)

C=C1[C@@H]2B(C#N)[C@@H]12
1. C=C=C/C=B/C#N; Ea = 1.64 ± 0.02 eV   energy change +0.88 ± 0.02 eV
2. C=C1C=C1BC#N; Ea = 3.57 ± 0.02 eV   energy change +0.87 ± 0.02 eV
3. C#CC1CB1C#N; Ea = 3.71 ± 0.02 eV   energy change +0.66 ± 0.02 eV

---

C=C(O)CP.O=CC1=CC1O
1. O=C(CP)C[C@@H]1/C(=C\O)[C@H]1O; Ea = 0.41 ± 0.03 eV   energy change -1.79 ± 0.03 eV
2. O=C[C@@]1(CC(=O)CP)C[C@H]1O; Ea = 0.81 ± 0.03 eV   energy change -2.66 ± 0.03 eV

---

CC(C)(N)C(Cl)(CO)CF
1. CC(C)(N)/C(=C/F)CO.Cl; Ea = 2.39 ± 0.03 eV   energy change +0.84 ± 0.03 eV
2. CC(C)(N)/C(=C/O)CF.Cl; Ea = 2.43 ± 0.03 eV   energy change +0.77 ± 0.03 eV
3. CC(C)([NH3+])/C(=C\O)CF.[Cl-]; Ea = 2.69 ± 0.03 eV   energy change +0.19 ± 0.03 eV
4. C=O.CC(C)(N)C(Cl)CF; Ea = 4.38 ± 0.03 eV   energy change +0.94 ± 0.03 eV
5. CC(C)(N)CC(O)(Cl)CF; Ea = 4.58 ± 0.03 eV   energy change -0.08 ± 0.03 eV

---

B.FC1C=CCC1
1. BF.C1=CCC=C1.[H][H]; Ea = 0.51 ± 0.02 eV   energy change -0.90 ± 0.02 eV
2. B[C@@H]1CC=C[C@H]1F.[H][H]; Ea = 0.79 ± 0.02 eV   energy change +0.11 ± 0.02 eV
3. BF.C1=CCCC1; Ea = 3.92 ± 0.09 eV   energy change -2.23 ± 0.02 eV

---

Cl.OC1C=CCC1
1. O[C@@H]1CCC[C@@H]1Cl; Ea = 1.32 ± 0.02 eV   energy change -0.84 ± 0.02 eV
2. O[C@@H]1CC[C@H](Cl)C1; Ea = 1.51 ± 0.02 eV   energy change -0.82 ± 0.02 eV

---

CC1C=CCC1.CP(C)C
1. C[C@@H]1CCC[C@@H]1CP(C)C; Ea = 2.96 ± 0.09 eV   energy change -0.87 ± 0.03 eV
2. C.CP(C)CC1C=CCC1; Ea = 4.83 ± 0.03 eV   energy change -0.06 ± 0.03 eV